[1,3] hydrogen shift: 15 computed examples (gas phase, no zero-point energy; closed-shell steps only; from a machine-learned potential, ±2 kJ/mol)

reaction energy, barrier in kJ/mol
CP1C=C(N)NCC1 | CP1C=C([NH3+])[N-]CC1 | 170 | 215
CC#CC1(F)N=CCC1=O | CC#CC1(F)N=CC=C1O | 26 | 318
C=C(N)[C@@H](N)[C@H](C)N | CC(=N)[C@@H](N)[C@H](C)N | -23 | 267
CC(=O)C(C)N(C)[SiH3] | C=C(O)C(C)N(C)[SiH3] | 38 | 291
CC1=COCSN1C | C=C1[CH-]OCS[NH+]1C | 293 | 324
CN1N[SiH2]CCC1=S | CN1N[SiH2]CC=C1S | 81 | 237
CC1=C=CSN=C1CF | CC1=C=CSN/C1=C/F | 84 | 313
CCC(C=O)NC(C)(C)O | CC/C(=C\O)NC(C)(C)O | 47 | 308
CC1N=C(N)NCO1 | CC1N=C([NH-])[NH2+]CO1 | 167 | 235
CC=C=C(C)Cl | C=C/C=C(/C)Cl | -67 | 291
CN/N=C(/CO)CF | CNN/C(=C/O)CF | 37 | 276
CCC(C)C/N=C(/C)SC=O | C=C(NCC(C)CC)SC=O | 17 | 269
C=C(C)C1(S/C(O)=N\O)CN1 | C=C(C)C1(SC(=O)NO)CN1 | -42 | 154
C=C(NCC)OC(C)Br | CC/N=C(/C)OC(C)Br | -32 | 237
C/N=C1/CCC(=O)C1Cl | C/N=C1/CC=C(O)C1Cl | 26 | 311